Calculated start, saddle point and product (electronic energies, gas phase; from a machine-learned potential, ±0.6 kcal/mol)

C=CC(Br)(OC)SC → C/C=C(\Br)OC.C=S

Reactant (Å):
C -0.8 -0.4 2.0
C 0.0 -0.2 0.9
C -0.2 0.7 -0.2
Br -1.9 1.7 -0.1
O 0.8 1.7 -0.4
C 2.1 1.3 -0.2
S -0.2 -0.2 -1.8
C -1.5 -1.4 -1.5
H -1.7 0.1 2.1
H -0.5 -1.1 2.7
H 0.9 -0.7 0.9
H 2.7 2.2 -0.5
H 2.4 1.1 0.8
H 2.4 0.4 -0.8
H -1.2 -2.1 -0.6
H -2.4 -0.9 -1.2
H -1.6 -2.0 -2.4

Transition state (Å), 39.1 kcal/mol above it:
C -1.0 -0.9 1.3
C 0.1 -0.0 0.9
C -0.1 1.1 0.2
Br -1.7 2.0 0.2
O 0.9 1.9 -0.2
C 2.2 1.4 -0.2
S -0.3 -0.3 -1.9
C -1.5 -1.4 -1.3
H -2.0 -0.4 1.5
H -0.8 -1.7 1.9
H 1.1 -0.4 1.0
H 2.8 2.2 -0.7
H 2.5 1.2 0.8
H 2.2 0.5 -0.8
H -1.3 -1.3 0.1
H -2.5 -1.2 -1.4
H -1.2 -2.5 -1.4

Product (Å), at +16.9 kcal/mol:
C -1.0 -0.9 1.5
C 0.1 0.0 0.9
C -0.1 1.3 0.5
Br -1.7 2.2 0.5
O 0.9 2.1 -0.0
C 2.2 1.6 -0.1
S -0.3 -0.7 -2.3
C -1.5 -1.7 -2.2
H -1.9 -0.3 1.7
H -0.7 -1.3 2.4
H 1.1 -0.4 0.9
H 2.8 2.3 -0.6
H 2.6 1.3 0.9
H 2.2 0.7 -0.8
H -1.2 -1.6 0.8
H -2.5 -1.4 -2.4
H -1.3 -2.8 -2.0

Bond lengths, start to saddle to product (Å; atoms in order): C3-S7 1.82, 2.44, 3.37; C8-H15 1.09, 1.37, 3.00; C1-H15 3.14, 1.34, 1.09